Isomers by computed energy, kcal/mol (electronic energies, gas phase; best shapes found; ±0.5 kcal/mol)

C/C(=C\F)C(=O)F  0.0
CC(=C=O)C(F)F  14.8
C=C(C=O)C(F)F  15.4
O=C1CC1C(F)F  35.5
OC1=C(C(F)F)C1  57.6